Partners for O=CCC(=O)O: lowest calculated barriers found (gas phase, no zero-point energy; relative to separate molecules; machine-learned potential)

barrier and reaction energy in kJ/mol
methyl vinyl ether → COC(C)OC(=O)CC=O   88 ± 2   -82 ± 2
1,3-butadiene → O=C(O)CC1CC=CCO1   99 ± 2   -114 ± 2
furan → O=C(O)C[C@H]1O[C@H]2C=C[C@@H]1O2   103 ± 2   2 ± 2
aniline → O=C(O)CC(O)Nc1ccccc1   116 ± 4   -65 ± 4
methanol → COC(O)CC(=O)O   117 ± 1   -79 ± 1
phosphine → O=C(O)CC(O)P   175 ± 2   -64 ± 2